Easiest reactions found, calculated (gas phase, no zero-point energy; products apart; closed-shell steps only; from a machine-learned potential)

reactant: OCC(S)Cl
product: OC[CH-][SH+]Cl
reaction energy: 137 ± 2 kJ/mol
barrier: 162 ± 2 kJ/mol

reactant: OCC(S)Cl
product: Cl.OCC=S
reaction energy: 66 ± 1 kJ/mol
barrier: 195 ± 2 kJ/mol

reactant: OCC(S)Cl
product: Cl.O/C=C\S
reaction energy: 47 ± 1 kJ/mol
barrier: 201 ± 2 kJ/mol

reactant: OCC(S)Cl
product: Cl.O=CCS
reaction energy: 32 ± 1 kJ/mol
barrier: 231 ± 2 kJ/mol

reactant: OCC(S)Cl
product: OC(S)CCl
reaction energy: -7 ± 1 kJ/mol
barrier: 267 ± 2 kJ/mol

reactant: OCC(S)Cl
product: OC(Cl)CS
reaction energy: -26 ± 1 kJ/mol
barrier: 333 ± 2 kJ/mol

reactant: OCC([SiH3])Cl
product: C=CCl.O[SiH3]
reaction energy: -33 ± 1 kJ/mol
barrier: 166 ± 1 kJ/mol

reactant: OCC([SiH3])Cl
product: OCC[SiH2]Cl
reaction energy: -162 ± 1 kJ/mol
barrier: 224 ± 2 kJ/mol

reactant: OCC([SiH3])Cl
product: Cl.O/C=C\[SiH3]
reaction energy: 46 ± 1 kJ/mol
barrier: 241 ± 1 kJ/mol

reactant: OCC([SiH3])Cl
product: Cl.O/C=C/[SiH3]
reaction energy: 44 ± 1 kJ/mol
barrier: 243 ± 1 kJ/mol

reactant: OCC([SiH3])Cl
product: OC([SiH3])CCl
reaction energy: 8 ± 1 kJ/mol
barrier: 257 ± 2 kJ/mol

reactant: OCC([SiH3])Cl
product: Cl.OCC=[SiH2]
reaction energy: 153 ± 1 kJ/mol
barrier: 295 ± 2 kJ/mol

reactant: OCC([SiH3])Cl
product: C1CO1.[SiH3]Cl
reaction energy: 33 ± 1 kJ/mol
barrier: 322 ± 2 kJ/mol

reactant: NC(=O)C(Cl)CO
product: C=O.N/C(O)=C\Cl
reaction energy: 192 ± 2 kJ/mol
barrier: 187 ± 2 kJ/mol

reactant: NC(=O)C(Cl)CO
product: N=C(O)C(Cl)CO
reaction energy: 59 ± 2 kJ/mol
barrier: 205 ± 2 kJ/mol

reactant: NC(=O)C(Cl)CO
product: Cl.NC(=O)CC=O
reaction energy: 35 ± 2 kJ/mol
barrier: 237 ± 2 kJ/mol

reactant: NC(=O)C(Cl)CO
product: N/C(O)=C(\Cl)CO
reaction energy: 92 ± 2 kJ/mol
barrier: 249 ± 2 kJ/mol

reactant: NC(=O)C(Cl)CO
product: Cl.NC(=O)/C=C/O
reaction energy: 59 ± 2 kJ/mol
barrier: 258 ± 2 kJ/mol

reactant: NC(=O)C(Cl)CO
product: N=C=O.OCCCl
reaction energy: 74 ± 2 kJ/mol
barrier: 376 ± 2 kJ/mol

reactant: NC(=O)C(Cl)CO
product: C=O.NC(=O)CCl
reaction energy: 95 ± 2 kJ/mol
barrier: 408 ± 2 kJ/mol

reactant: OCC(Cl)C(F)(F)F
product: Cl.O=CCC(F)(F)F
reaction energy: 24 ± 2 kJ/mol
barrier: 283 ± 2 kJ/mol

reactant: OCC(Cl)C(F)(F)F
product: C=C(Cl)C(F)(F)F.O
reaction energy: 61 ± 2 kJ/mol
barrier: 288 ± 2 kJ/mol

reactant: OCC(Cl)C(F)(F)F
product: Cl.O/C=C\C(F)(F)F
reaction energy: 50 ± 2 kJ/mol
barrier: 297 ± 2 kJ/mol

reactant: OCC(Cl)C(F)(F)F
product: Cl.O/C=C/C(F)(F)F
reaction energy: 52 ± 2 kJ/mol
barrier: 306 ± 2 kJ/mol

reactant: OCC(Cl)C(F)(F)F
product: OCC(F)C(F)(F)Cl
reaction energy: 52 ± 2 kJ/mol
barrier: 315 ± 2 kJ/mol

reactant: OCC(Cl)C(F)(F)F
product: F.OCC(Cl)=C(F)F
reaction energy: 136 ± 2 kJ/mol
barrier: 324 ± 2 kJ/mol

reactant: OCC(Cl)C(F)(F)F
product: Cl.FC(F)(F)C1CO1
reaction energy: 124 ± 2 kJ/mol
barrier: 327 ± 2 kJ/mol

reactant: OCC(Cl)C(F)(F)F
product: C=O.FC(F)(F)CCl
reaction energy: 85 ± 2 kJ/mol
barrier: 416 ± 2 kJ/mol

reactant: OCC(Cl)C1CCC1
product: Cl.OCC=C1CCC1
reaction energy: 93 ± 2 kJ/mol
barrier: 223 ± 2 kJ/mol

reactant: OCC(Cl)C1CCC1
product: OC[C@@H]1CCC[C@H]1Cl
reaction energy: -75 ± 2 kJ/mol
barrier: 233 ± 2 kJ/mol

reactant: OCC(Cl)C1CCC1
product: Cl.O=CCC1CCC1
reaction energy: 42 ± 2 kJ/mol
barrier: 233 ± 2 kJ/mol

reactant: OCC(Cl)C1CCC1
product: Cl.O/C=C/C1CCC1
reaction energy: 75 ± 2 kJ/mol
barrier: 243 ± 2 kJ/mol

reactant: OCC(Cl)C1CCC1
product: C=O.CCC/C=C/Cl
reaction energy: 80 ± 2 kJ/mol
barrier: 346 ± 2 kJ/mol

reactant: OCC(Cl)C1CCC1
product: C=O.ClCC1CCC1
reaction energy: 93 ± 2 kJ/mol
barrier: 413 ± 2 kJ/mol

reactant: OCC(Cl)c1ccc(F)cc1
product: Cl.O/C=C\c1ccc(F)cc1
reaction energy: 58 ± 3 kJ/mol
barrier: 224 ± 3 kJ/mol

reactant: OCC(Cl)c1ccc(F)cc1
product: C=O.FC1=CC/C(=C/Cl)C=C1
reaction energy: 219 ± 3 kJ/mol
barrier: 271 ± 3 kJ/mol

reactant: OCC(Cl)c1ccc(F)cc1
product: C=C(Cl)c1ccc(F)cc1.O
reaction energy: 49 ± 3 kJ/mol
barrier: 314 ± 3 kJ/mol

reactant: OCC(Cl)c1ccc(F)cc1
product: FC1=C[C@@H]2OC[C@H](Cl)[C@H]2C=C1
reaction energy: 135 ± 3 kJ/mol
barrier: 365 ± 3 kJ/mol

reactant: OCC(Cl)c1ccc(F)cc1
product: C=O.Fc1ccc(CCl)cc1
reaction energy: 91 ± 3 kJ/mol
barrier: 404 ± 3 kJ/mol

reactant: OCC(Cl)c1ccc(F)cc1
product: OCC(Cl)=C1C=CC(F)C=C1
reaction energy: 124 ± 3 kJ/mol
barrier: 420 ± 3 kJ/mol